Calculated relative energies of isomers, kJ/mol (electronic energies, gas phase; best shapes found; ±3 kJ/mol)

| isomer | energy |
|---|---|
| CC(=O)C(C)(Cl)SN | 0 |
| COC(C)(N)C(=S)Cl | 61 |
| CO/C(C)=C(\Cl)SN | 107 |

| isomer | energy |
|---|---|
| CC(C)CSC=O | 0 |
| C[C@@H]1CO[C@@H](S)C1 | 34 |
| CC(C)COC=S | 46 |
| CC(CO)CC=S | 81 |

| isomer | energy |
|---|---|
| C=C1N=C1C(=N)O | 0 |
| CC1=NC12NC2=O | 54 |
| CC1=NC12N=C2O | 95 |
| CC1=NC/1=N/[C]O | 130 |

| isomer | energy |
|---|---|
| CS[Si](C)(C)C(C)C | 0 |
| CC(C)[Si](C)(C)CS | 67 |
| CSC(C)(C)[SiH](C)C | 100 |

| isomer | energy |
|---|---|
| C/C(=C/N1CNCN1)OCO | 0 |
| C=NCN(N)/C=C(/C)OCO | 45 |
| C=NCN([NH3+])/[C-]=C(/C)OCO | 331 |
| C=N[CH-]N([NH3+])/C=C(/C)OCO | 331 |

| isomer | energy |
|---|---|
| C=C1SC(C)/C(=C/C=O)N1C | 0 |
| C=C/C(=C/C=O)N(C)C(C)=S | 46 |
| C=C1S[C@@H](C)[C@@]2(/C=C\O)CN12 | 67 |
| C=C(S)N(C)/C(C=C=O)=C/C | 110 |
| C[C@@H]1S[C@@]23COC=C[C@@]12N3C | 164 |
| C=CC(/C=C/O)=[N+](/C)C(=C)[S-] | 184 |

| isomer | energy |
|---|---|
| CC[C@@]1(CS)OCC[C@@H]1O | 0 |
| CCC(CS)OCCC=O | 40 |
| CC/C(=C/S)C(O)CCO | 44 |
| CCOC(C=O)(CC)CS | 48 |

| isomer | energy |
|---|---|
| CC1CNPO1 | 0 |
| NCC(=O)CP | 85 |
| NCC1CPO1 | 95 |

| isomer | energy |
|---|---|
| Cc1nocc1CO | 0 |
| C#C/C(C)=N\OCO | 195 |
| CC1=C=COCON1 | 278 |

| isomer | energy |
|---|---|
| C/C=C1\CC(C)(N)CS1 | 0 |
| CC/C(=C\C(C)=N)SC | 51 |
| C/C=C(\C=C(\C)N)SC | 53 |
| C=C/C(=C\C(C)N)SC | 99 |
| C=[S+][C-](/C=C(/C)N)CC | 181 |